Calculated reactions (electronic energies, gas phase; closed-shell steps only)

{
 "reactant": "C=C(CCl)N(CC)NC",
 "reactions_kcal_mol": [
  {
   "product": "C=N.CC/N=C(/C)CCl",
   "barrier": 45.6,
   "error": 0.7
  },
  {
   "product": "C=C.CN/N=C(\\C)CCl",
   "barrier": 53.4,
   "error": 0.7,
   "type": "loss of ethylene"
  },
  {
   "product": "CC/N=C(\\CCl)CNC",
   "barrier": 55.6,
   "error": 2.1,
   "type": "[1,3] shift of a group"
  }
 ]
}

{
 "reactant": "C=C=C(CC)N(C)C(C)CC",
 "reactions_kcal_mol": [
  {
   "product": "C=C/C(CC)=N\\C.C=CCC",
   "barrier": 53.4,
   "error": 0.8
  },
  {
   "product": "C/C=C\\C.C=C/C(CC)=N\\C",
   "barrier": 54.1,
   "error": 0.8
  },
  {
   "product": "C=C.CC#CN(C)C(C)CC",
   "barrier": 59.8,
   "error": 0.8,
   "type": "loss of ethylene"
  }
 ]
}

{
 "reactant": "CC(O)(Cl)OC(=O)CN",
 "reactions_kcal_mol": [
  {
   "product": "CC(=O)Cl.NCC(=O)O",
   "barrier": 17.4,
   "error": 0.6
  },
  {
   "product": "CC(=O)OC(=O)CN.Cl",
   "barrier": 31.6,
   "error": 0.6,
   "type": "loss of hydrogen chloride"
  },
  {
   "product": "C=C(O)OC(=O)CN.Cl",
   "barrier": 39.0,
   "error": 0.6,
   "type": "loss of hydrogen chloride"
  },
  {
   "product": "C=C(O)Cl.NCC(=O)O",
   "barrier": 49.9,
   "error": 0.6
  }
 ]
}

{
 "reactant": "CN[C@@](C)(C=O)[C@@H](C)CF",
 "reactions_kcal_mol": [
  {
   "product": "C=CCF.CN/C(C)=C/O",
   "barrier": 55.4,
   "error": 0.7
  },
  {
   "product": "C[C@@H](CF)[C@]1(C)[C@H](O)N1C",
   "barrier": 55.4,
   "error": 0.7
  },
  {
   "product": "C/C(C=O)=C(\\C)CF.CN",
   "barrier": 67.9,
   "error": 0.7,
   "type": "loss of methylamine"
  },
  {
   "product": "C=C(NC)C(C)CF.C=O",
   "barrier": 79.7,
   "error": 0.7,
   "type": "loss of formaldehyde"
  }
 ]
}

{
 "reactant": "CCO[C@@]1([C@@H](C)Cl)CS1",
 "reactions_kcal_mol": [
  {
   "product": "CCO/C(CS)=C(/C)Cl",
   "barrier": 51.5,
   "error": 0.6
  }
 ]
}

{
 "reactant": "CCC/C=C(\\C)Br",
 "reactions_kcal_mol": [
  {
   "product": "C=C.C=CC(C)Br",
   "barrier": 61.7,
   "error": 0.5,
   "type": "loss of ethylene"
  },
  {
   "product": "Br.CC#CCCC",
   "barrier": 63.8,
   "error": 0.5,
   "type": "loss of hydrogen bromide"
  },
  {
   "product": "CC1(Br)CCCC1",
   "barrier": 106.4,
   "error": 0.5
  }
 ]
}

{
 "reactant": "COC(S)C/C(N)=C\\F",
 "reactions_kcal_mol": [
  {
   "product": "COC(S)CC(=N)CF",
   "barrier": 35.6,
   "error": 0.7
  },
  {
   "product": "CO.N/C(=C/F)CC=S",
   "barrier": 39.4,
   "error": 0.6,
   "type": "loss of methanol"
  },
  {
   "product": "CO/C=C\\C(N)=C/F.S",
   "barrier": 61.4,
   "error": 0.6,
   "type": "loss of hydrogen sulfide"
  },
  {
   "product": "C/C(N)=C\\F.COC=S",
   "barrier": 76.5,
   "error": 0.6
  },
  {
   "product": "COC(CS)/C(N)=C\\F",
   "barrier": 87.0,
   "error": 0.6
  },
  {
   "product": "COC(C)S.N=C=CF",
   "barrier": 115.5,
   "error": 0.6
  }
 ]
}

{
 "reactant": "C/N=N/C(C)C(=S)Cl",
 "reactions_kcal_mol": [
  {
   "product": "CN/N=C(/C)C(=S)Cl",
   "barrier": 52.0,
   "error": 0.6,
   "type": "[1,3] hydrogen shift"
  },
  {
   "product": "CC1=NN(C)SC1Cl",
   "barrier": 52.9,
   "error": 0.6
  },
  {
   "product": "C/N=N/C(=S)C(C)Cl",
   "barrier": 62.2,
   "error": 2.1
  },
  {
   "product": "C=NNC(C)C(=S)Cl",
   "barrier": 66.5,
   "error": 0.6,
   "type": "[1,3] hydrogen shift"
  }
 ]
}